Partners for C[Si](C)(Cl)CS: lowest computed barriers found (gas phase, no zero-point energy; reactants and products apart; closed-shell steps only)

| partner | products | barrier (kcal/mol) | reaction energy (kcal/mol) |
|---|---|---|---|
| boron trifluoride | C[Si](C)(F)CS.FB(F)Cl | 28.2 ± 0.7 | 6.8 ± 0.7 |
| 1-methoxybutadiene | C/C=C/C(OC)SC[Si](C)(C)Cl | 41.8 ± 2.2 | -18.6 ± 0.8 |
| methylborane | CBCl.C[SiH](C)CS | 15.0 ± 0.6 | 2.8 ± 0.6 |
| hydrogen bromide | C.C[Si](Cl)(Br)CS | 39.2 ± 0.5 | -24.9 ± 0.5 |
| ammonia | CS.C[Si](C)(N)Cl | 57.5 ± 0.5 | -14.0 ± 0.5 |
| phenol | C[Si](C)(Cl)CSC1(O)C=CCC=C1 | 44.0 ± 0.9 | 13.6 ± 0.9 |